Loss of methylamine: 6 computed examples (gas phase, no zero-point energy; products apart; closed-shell steps only; from a machine-learned potential)

(barrier, reaction energy; kJ/mol)
BNC(Cl)P(N)NC>>BNC(Cl)P=N.CN  207 ± 2  178 ± 2
C=C(C)CSCN>>C=C(C)C=S.CN  292 ± 9  75 ± 2
C=CCC(C)(NC)SS>>C=CCC(=C)SS.CN  294 ± 3  88 ± 3
CBC(C)(P)NC>>C=C(P)BC.CN  296 ± 2  77 ± 2
CCCN(S)NC>>CC/C=N/S.CN  308 ± 2  -30 ± 2
CN[C@@H](CN)[C@@H](S)CN>>CN.CNC(C=S)CN  333 ± 3  103 ± 3